Computed reactions and their energies (gas phase, electronic energies; reactants and products apart; closed-shell steps only; ±0.6 kcal/mol)

**CC(C)(CCl)C(P)=S**

| product | reaction energy (kcal/mol) | kind |
|---|---|---|
| CC(C)(CCl)C(=P)S | 0.8 | [1,3] hydrogen shift |
| CC(C)(CCl)C1PS1 | -18.9 |  |
| CCC(C)(Cl)C(P)=S | -1.5 |  |
| C=C(C)CCl.PC=S | 26.9 |  |
| CC(C)(Cl)CC(P)=S | -3.2 |  |

**C=N/C(F)=C(/C)C(=C)Cl**

| product | reaction energy (kcal/mol) | kind |
|---|---|---|
| CC1=C(Cl)CCN=C1F | -29.7 | ring closure (ring of 6) |
| C=NC1(F)CC(Cl)=C1C | 1.7 | ring closure (ring of 4) |
| C=C(Cl)C1(C)CN=C1F | 0.0 | ring closure (ring of 4) |
| C[C@@]12C[C@]1(Cl)CN=C2F | -16.6 |  |
| C=C=C(C)/C(F)=N\CCl | 9.2 | [1,5] shift of a group |
| C=C=C(C)C(F)(Cl)N=C | 14.6 | [1,3] shift of a group |
| C#C/C(C)=C(/F)N=C.Cl | 28.9 | loss of hydrogen chloride |

**CC(C)(CP)OCBN**

| product | reaction energy (kcal/mol) | kind |
|---|---|---|
| CB(N)OC(C)(C)CP | -44.2 |  |
| C=C(C)CP.NBCO | 19.5 |  |
| C=P.CC(C)OCBN | 29.7 |  |
| C=BN.CC(C)(O)CP | 32.1 |  |

**FC1=C2CCOC1COC2**

| product | reaction energy (kcal/mol) | kind |
|---|---|---|
| C=C1CCOC=C1F.C=O | -20.1 | retro-[4+2] cycloaddition |
| F[C@]12[C@@H]3CO[C@H]1[C@H]2CCO3 | -30.5 |  |

**C=C=C=C(F)C(=O)[SiH]1CO1**

| product | reaction energy (kcal/mol) | kind |
|---|---|---|
| O=C=C(F)C#CC[SiH]1CO1 | -1.4 | [1,5] shift of a group |
| O=C1[C@@H](F)C#CC[Si@@]12CO2 | -7.4 |  |

**C=CC[C@@](C)([C@@H](C)N)N(C)S**

| product | reaction energy (kcal/mol) | kind |
|---|---|---|
| C[C@@H]1C[C@](C)(N(C)S)[C@@H](C)N1 | -15.4 |  |
| C=C/C=C(\C)C(C)N.CNS | 12.3 |  |
| C.C=CCC(C)(C=N)N(C)S | 14.5 | loss of methane |
| C=CCC(C)N(C)S.CC=N | 16.0 |  |
| CC(N)C1(N(C)S)CCCC1 | -15.4 |  |

**C/C(SN)=C(/O)S**

| product | reaction energy (kcal/mol) | kind |
|---|---|---|
| CC(=S)C(=O)S.N | -5.3 | loss of ammonia |
| CC(=S)C(O)=S.N | -3.7 | loss of ammonia |
| CC(SN)C(O)=S | -10.3 | [1,3] hydrogen shift |
| CC(=C=O)SN.S | 15.5 | loss of hydrogen sulfide |
| C=C(SN)C(O)=S.[H][H] | 23.1 | loss of hydrogen |

**C=C1C(=C)C1C.CC(O)C(F)F**

| product | reaction energy (kcal/mol) | kind |
|---|---|---|
| C=C1[C@@H](C)[C@@H]1CO[C@@H](C)C(F)F | -21.5 | addition |

**C=CC(C)(Cl)C(=C)S**

| product | reaction energy (kcal/mol) | kind |
|---|---|---|
| C=C1S[C@@H](C)[C@@]1(C)Cl | -10.4 |  |
| C=CC(=C)C(=C)S.Cl | 13.8 | loss of hydrogen chloride |
| C=C1SCCC1(C)Cl | -24.4 |  |
| C=CC(C)(Cl)C(C)=S | -4.7 | [1,3] hydrogen shift |
| C#CS.C/C=C(\C)Cl | 36.0 |  |

**CC1CCCC=CN1[SiH3]**

| product | reaction energy (kcal/mol) | kind |
|---|---|---|
| C=CCCCC/C=N/[SiH3] | 16.9 |  |
| C/C=C/CCC/C=N/[SiH3] | 11.7 |  |
| CC1CCC=CC=N1.[SiH4] | 36.2 |  |
| C=CC/C=C\[NH+]([SiH3])[CH-]C | 94.9 |  |

**C=C=C(NC)C(C)=O**

| product | reaction energy (kcal/mol) | kind |
|---|---|---|
| C#C/C(NC)=C(/C)O | 13.2 | [1,5] hydrogen shift |
| C=C/C(=N/C)C(C)=O | -9.2 | [1,3] hydrogen shift |
| C=C=C1N(C)C1(C)O | 35.7 |  |
| C#C/C(NC)=C(\C)O | 9.8 | [1,5] hydrogen shift |

**C[C@@H]1[C@@H]2CCC[C@@]1(Cl)O2**

| product | reaction energy (kcal/mol) | kind |
|---|---|---|
| C/C=C(/Cl)CCCC=O | 0.4 |  |
| C[C@@H]1C=CCC[C@]1(O)Cl | -15.9 |  |
| C[C@H]1C(Cl)=CCC[C@@H]1O | -12.0 |  |